Easiest calculated reactions found for COC(=O)C[SiH3], by partner (electronic energies, gas phase; reactants and products apart; closed-shell steps only; machine-learned potential, ±0.8 kcal/mol)

barrier and reaction energy in kcal/mol
silane → COC(C[SiH3])O[SiH3]   38.9   -22.8
pyrrole → COC(=O)C[SiH2]C1C=CCN1   42.9   +0.2
2-methoxybutadiene → C/C=C(\C[SiH2]CC(=O)OC)OC   34.0   -31.9
imidazole → COC(=O)C[SiH2]C1C=NCN1   40.5   -1.9
trimethylamine → C.COC(=O)C[SiH2]N(C)C   75.0   -29.5
N,N-dimethylvinylamine → CO/C(=C/[SiH3])OC(C)N(C)C   28.7   +6.3
1-methoxybutadiene → C=C=C[C@H](OC)O[C@H](C[SiH3])OC   69.6   +24.7
hydrazine → COC(=O)NN.C[SiH3]   67.5   -11.4